Isomers, calculated energies in kcal/mol (gas phase, electronic energies; best shapes found; machine-learned potential, ±0.6 kcal/mol)

isomer,energy
C=C1CCC(O)(C=S)C1,0.0
C=C1CCC(C)(C=S)O1,3.6
CC1(O)CC=C=CSC1,21.7
C#CCCC(C)(O)C=S,28.8